Computed reactions, easiest found (gas phase, electronic energies; reactants and products apart; closed-shell steps only; machine-learned potential)

O[C@H]1C[C@H](C#CF)N[C@H]1O

| product | barrier (kcal/mol) | reaction energy (kcal/mol) |
|---|---|---|
| N[C@@H](C#CF)C[C@H](O)C=O | 36.5 ± 0.7 | 7.3 ± 0.7 |

CC(=O)CC(=O)C=O

| product | barrier (kcal/mol) | reaction energy (kcal/mol) |
|---|---|---|
| CC1=CC(=O)C(O)O1 | 43.5 ± 0.4 | -5.2 ± 0.4 |
| C=C1CC(=O)C(O)O1 | 47.4 ± 0.4 | 6.1 ± 0.3 |
| C/C(O)=C\C(=O)C=O | 56.8 ± 0.3 | 3.8 ± 0.3 |
| C/C(O)=C/C(=O)C=O | 57.5 ± 0.3 | -5.1 ± 0.3 |
| C=C(O)C=O.C=C=O | 57.7 ± 0.3 | 28.4 ± 0.3 |
| C=C1CC(O)(C=O)O1 | 63.0 ± 0.3 | 22.0 ± 0.3 |
| CC(=O)C[C]O.[C-]#[O+] | 64.4 ± 0.3 | 50.2 ± 0.3 |
| CC(=O)/C=C(\O)C=O | 65.6 ± 0.3 | -5.2 ± 0.3 |
| CC(=O)/C=C(/O)C=O | 65.8 ± 0.3 | -0.6 ± 0.3 |

COc1ccc(CC=C=O)cc1.NN

| product | barrier (kcal/mol) | reaction energy (kcal/mol) |
|---|---|---|
| COc1ccc(C/C=C(/O)NN)cc1 | 23.6 ± 1.0 | -19.7 ± 1.0 |
| COC1(NN)C=CC(CC=C=O)=CC1 | 65.3 ± 1.0 | 10.7 ± 1.0 |

CC(=O)C(=C=O)COc1ccccc1

| product | barrier (kcal/mol) | reaction energy (kcal/mol) |
|---|---|---|
| CC1=C2CO[C@]3(C=CC=C[C@@H]3C2=O)O1 | 63.8 ± 0.6 | 61.5 ± 0.6 |
| C=C(O)C(=C=O)COc1ccccc1 | 67.6 ± 0.6 | 16.3 ± 0.6 |
| C[C@]12O[C@@H]3C=C[C@H]1C=C3OCC2=C=O | 78.2 ± 0.6 | 67.8 ± 0.6 |
| CC(=O)C1=COC2=CC=CC(C2)C1=O | 92.1 ± 0.6 | 23.0 ± 0.6 |

CCCC(O)NCC

| product | barrier (kcal/mol) | reaction energy (kcal/mol) |
|---|---|---|
| CCCC=O.CCN | 40.4 ± 0.6 | 13.4 ± 0.6 |
| CCC.CCNC=O | 90.5 ± 0.6 | -2.4 ± 0.6 |

C=C(CC)/C(Cl)=C\N

| product | barrier (kcal/mol) | reaction energy (kcal/mol) |
|---|---|---|
| CC/C(C)=C(\Cl)C=N | 27.8 ± 0.6 | -4.0 ± 0.6 |
| CCC1=C(Cl)C(N)C1 | 49.0 ± 0.6 | 6.7 ± 0.6 |
| CC/C(C)=C(/Cl)C=N | 62.1 ± 0.6 | -3.8 ± 0.6 |
| CC[C@H]1C[C@]1(Cl)C=N | 74.2 ± 2.1 | 5.8 ± 0.6 |
| C=C=C(Cl)C=N.CC | 82.8 ± 0.6 | 35.2 ± 0.6 |

O=C=CCc1cccs1

| product | barrier (kcal/mol) | reaction energy (kcal/mol) |
|---|---|---|
| O=C1[C@H]2C=CS[C@]23C[C@H]13 | 38.3 ± 0.7 | 24.8 ± 0.6 |
| O=C/C=C/c1cccs1 | 62.9 ± 0.6 | -7.7 ± 0.6 |
| O=C1C=C[C@H]2SC=C[C@@H]12 | 64.7 ± 0.7 | -8.2 ± 0.6 |
| O=C1[C@H]2C=C[C@]3(C[C@H]13)S2 | 65.6 ± 0.7 | 47.0 ± 0.7 |
| C#COC1C=CSC1=C | 68.1 ± 0.7 | 59.0 ± 0.7 |
| C=Cc1cccs1.[C-]#[O+] | 71.9 ± 0.6 | -2.5 ± 0.6 |
| O=C=C1CC12C=CCS2 | 87.4 ± 0.7 | 36.1 ± 0.6 |
| O=C=C/C=C1\C=CCS1 | 91.6 ± 0.6 | 11.5 ± 0.6 |
| O=C=C/C=C1/C=CCS1 | 91.7 ± 0.6 | 9.2 ± 0.6 |
| C=C=C=O.c1ccsc1 | 98.9 ± 2.1 | 40.6 ± 0.6 |

CCC(=N)C(=N)C(C)C

| product | barrier (kcal/mol) | reaction energy (kcal/mol) |
|---|---|---|
| CCC1=NC1(N)C(C)C | 50.1 ± 2.1 | 23.3 ± 0.6 |
| C/C=C(\N)C(=N)C(C)C | 72.6 ± 0.6 | 0.0 ± 0.6 |
| CC(C)C=N.CCC#N | 103.6 ± 0.6 | 10.1 ± 0.6 |
| CCC.CCC(=N)C#N | 106.3 ± 0.7 | 12.2 ± 0.6 |
| CC.CC(C)C(=N)C#N | 107.7 ± 0.7 | 11.9 ± 0.6 |

CC(=C=O)C(F)F.CN(C)C

| product | barrier (kcal/mol) | reaction energy (kcal/mol) |
|---|---|---|
| C/C(=C(/O)CN(C)C)C(F)F | 71.7 ± 0.8 | -23.9 ± 0.8 |

BO.CC(=O)C(C)=C=O

| product | barrier (kcal/mol) | reaction energy (kcal/mol) |
|---|---|---|
| C/C(C=O)=C(\C)OBO | -0.4 ± 0.6 | -48.0 ± 0.6 |
| CC(=O)/C(C)=C\OBO | 17.1 ± 0.6 | -50.7 ± 0.6 |
| CC(=O)C(C)(BO)C=O | 19.7 ± 0.7 | -26.3 ± 0.6 |
| C/C(C=O)=C(/C)OBO | 48.2 ± 0.7 | -48.3 ± 0.6 |

C#[N+][O-].O=C=CCc1ccccc1

| product | barrier (kcal/mol) | reaction energy (kcal/mol) |
|---|---|---|
| C1=NO/C(=C/Cc2ccccc2)O1 | 19.4 ± 0.9 | -38.0 ± 0.9 |
| O=C1C=NOC1Cc1ccccc1 | 21.8 ± 0.9 | -51.5 ± 0.9 |
| C1=NOC=C(Cc2ccccc2)O1 | 60.3 ± 0.9 | -29.6 ± 0.9 |

C=C(C)C(=C=O)CC#CC

| product | barrier (kcal/mol) | reaction energy (kcal/mol) |
|---|---|---|
| CC#CCC1=C(C)CC1=O | 27.3 ± 0.4 | -3.5 ± 0.4 |
| CC#CC1C(=O)C1=C(C)C | 57.9 ± 0.4 | 24.9 ± 0.4 |